Calculated barriers for different R in [R]C1=CC(=O)C=CC1=O with hydrogen chloride (addition) (gas phase, no zero-point energy; relative to separate molecules; lowest routes found; from a machine-learned potential, ±0.7 kcal/mol)

R = mercapto: Cl.O=C1C=CC(=O)C(S)=C1 → O=C1CC(Cl)C(=O)C=C1S

barrier, kcal/mol
CC1=CC(=O)C=CC1=O.Cl → CC1=CC(=O)C(Cl)CC1=O: 46
Cl.O=C1C=CC(=O)C(c2cccs2)=C1 → O=C1CC(Cl)C(=O)C=C1c1cccs1: 46
Cl.O=C1C=CC(=O)C(S)=C1 → O=C1CC(Cl)C(=O)C=C1S: 46
CP(C)C1=CC(=O)C=CC1=O.Cl → CP(C)C1=CC(=O)C(Cl)CC1=O: 47
Cl.O=C1C=CC(=O)C(Cl)=C1 → O=C1CC(Cl)C(=O)C=C1Cl: 47
Cl.O=C1C=CC(=O)C(F)=C1 → O=C1CC(Cl)C(=O)C=C1F: 47
Cl.O=CC1=CC(=O)C=CC1=O → O=CC1=CC(=O)C(Cl)CC1=O: 47